Lowest calculated barriers found (gas phase, no zero-point energy; relative to separate molecules; products apart, ions in contact; closed-shell steps only)

# FC1=C(Cl)N(Br)N1
1. N=C(F)/C(Cl)=N/Br; ΔE -52.1 ± 0.5 kcal/mol, Ea = 13.1 ± 0.5 kcal/mol  (ring opening)
2. Br.FC1=NN=C1Cl; ΔE 4.1 ± 0.6 kcal/mol, Ea = 20.0 ± 0.5 kcal/mol  (loss of hydrogen bromide)
3. FC1(Br)NN=C1Cl; ΔE -31.1 ± 0.5 kcal/mol, Ea = 31.6 ± 2.1 kcal/mol  ([1,3] shift of a group)

# C/[N+](=C/B(O)O)C(C)(C)C
1. C=[N+](C)C(C)(C)CB(O)O; ΔE -0.7 ± 0.7 kcal/mol, Ea = 76.7 ± 0.7 kcal/mol
2. C.CC(C)(C)[N+]#CB(O)O; ΔE 8.1 ± 0.7 kcal/mol, Ea = 88.6 ± 0.7 kcal/mol  (loss of methane)
3. CC1(C)C(B(O)O)[N+]1(C)C; ΔE 8.2 ± 0.7 kcal/mol, Ea = 96.6 ± 2.2 kcal/mol
4. C[OH+]/[B-](O)=C\[N+](C)=C(C)C; ΔE 57.0 ± 0.7 kcal/mol, Ea = 97.9 ± 2.1 kcal/mol  ([1,5] shift of a group)
5. C/[N+](=C/OBO)C(C)(C)C; ΔE 9.6 ± 0.7 kcal/mol, Ea = 129.6 ± 0.9 kcal/mol

# C=C(CCl)/C(=C\N)CO
1. C/C(CCl)=C(\C=N)CO; ΔE -1.6 ± 0.6 kcal/mol, Ea = 30.7 ± 0.6 kcal/mol  ([1,5] hydrogen shift)
2. C=C(C)/C(C=N)=C/O.Cl; ΔE 2.1 ± 0.6 kcal/mol, Ea = 63.3 ± 0.7 kcal/mol  (loss of hydrogen chloride)
3. C=C(/C=C\N)CCl.C=O; ΔE 20.4 ± 0.6 kcal/mol, Ea = 72.0 ± 0.6 kcal/mol  (loss of formaldehyde)
4. CC1(CCl)OC/C1=C/N; ΔE 9.2 ± 0.6 kcal/mol, Ea = 74.8 ± 0.6 kcal/mol
5. N/C=C1/COCC1CCl; ΔE -5.1 ± 0.6 kcal/mol, Ea = 78.0 ± 0.7 kcal/mol

# [CH2-][S+](C)C.c1csc(C2CN2)c1
1. C[S+](C)C[C@H]1C=C([C@@H]2CN2)S[CH-]1; ΔE 26.8 ± 0.8 kcal/mol, Ea = 37.8 ± 0.8 kcal/mol  (addition)

# C[C@H]1C[C@@]12C[C@@H]2O
1. C/C=C(/C)CC=O; ΔE -33.3 ± 0.3 kcal/mol, Ea = 54.0 ± 0.3 kcal/mol
2. C[C@H]1C[C@]1(C)C=O; ΔE -30.5 ± 0.3 kcal/mol, Ea = 69.5 ± 0.3 kcal/mol

# N#C[C@]1(Cl)O[C@H]2C[C@]21Cl
1. N#C/C(Cl)=C(/Cl)CC=O; ΔE -35.1 ± 0.6 kcal/mol, Ea = 40.9 ± 0.6 kcal/mol

# C=C(C)C(C)N(CC)C(=C)C
1. C/C=C(/C)CC/C(C)=N/CC; ΔE -9.7 ± 0.8 kcal/mol, Ea = 37.6 ± 0.8 kcal/mol  ([3,3] sigmatropic shift)

# COCOCC1(C)C[N+](=O)O1
1. COCOCC1(O)CC1.N#[O+]; ΔE -3.2 ± 0.8 kcal/mol, Ea = 75.4 ± 2.1 kcal/mol

# CCCCC(P)CS
1. C=S.CCCCCP; ΔE 26.6 ± 0.6 kcal/mol, Ea = 78.6 ± 0.6 kcal/mol
2. P.SCC1CCCC1; ΔE 8.9 ± 0.6 kcal/mol, Ea = 101.5 ± 2.1 kcal/mol

# C=C(C)C(C)CCC
1. C=CC.CC=C(C)C; ΔE 22.6 ± 0.3 kcal/mol, Ea = 60.3 ± 0.3 kcal/mol  (loss of propene)
2. C=C=C.CCCCC; ΔE 37.8 ± 0.3 kcal/mol, Ea = 103.2 ± 2.0 kcal/mol
3. C[C@H]1CCCC[C@@H]1C; ΔE -19.6 ± 0.3 kcal/mol, Ea = 107.9 ± 0.4 kcal/mol
4. C=CC(=C)C.CCC; ΔE 20.3 ± 0.3 kcal/mol, Ea = 114.8 ± 0.3 kcal/mol
5. C#CC.CCCCC; ΔE 36.4 ± 0.3 kcal/mol, Ea = 116.6 ± 0.3 kcal/mol
6. C=C(C)CCCCC; ΔE 1.4 ± 0.3 kcal/mol, Ea = 141.6 ± 0.6 kcal/mol

# C[C@H](O[C@@H]1CN1)N(C)N
1. C[C@@H]1O[C@H](CN)NN1C; ΔE -26.5 ± 0.6 kcal/mol, Ea = 57.3 ± 0.6 kcal/mol
2. C[C-](OC1CN1)N(C)[NH3+]; ΔE 65.5 ± 0.6 kcal/mol, Ea = 67.3 ± 0.6 kcal/mol  ([1,3] hydrogen shift)
3. CC(O/C=C/N)N(C)N; ΔE -8.8 ± 0.6 kcal/mol, Ea = 68.7 ± 0.6 kcal/mol
4. C1=NC1.CC(O)N(C)N; ΔE 26.9 ± 0.6 kcal/mol, Ea = 69.5 ± 0.6 kcal/mol

# CCC(O)C#C/C=C/N
1. CCC(O)C#CCC=N; ΔE 2.9 ± 0.6 kcal/mol, Ea = 65.0 ± 0.6 kcal/mol  ([1,3] hydrogen shift)
2. C#C/C=C/N.CCC=O; ΔE 15.2 ± 0.6 kcal/mol, Ea = 73.8 ± 0.6 kcal/mol
3. CCC(O)=C=C=CCN; ΔE 10.2 ± 0.6 kcal/mol, Ea = 73.9 ± 0.6 kcal/mol  ([1,5] hydrogen shift)
4. CCC1OC1=C=CCN; ΔE 28.4 ± 0.6 kcal/mol, Ea = 80.9 ± 0.7 kcal/mol
5. CC.N/C=C/C#CC=O; ΔE 13.0 ± 0.6 kcal/mol, Ea = 92.6 ± 0.6 kcal/mol  (loss of ethane)
6. C#C/C=C/N.C/C=C/O; ΔE 23.9 ± 0.6 kcal/mol, Ea = 98.3 ± 0.7 kcal/mol
7. N[C@H]1C=C=C[C@@H](O)CC1; ΔE 3.8 ± 0.6 kcal/mol, Ea = 117.6 ± 0.6 kcal/mol